Calculated reactions, lowest barriers found (gas phase, electronic energies; reactants and products apart; closed-shell steps only; machine-learned potential, ±0.03 eV)

reaction, barrier, reaction energy (eV)
C/C=C/[C@@H](C=O)[C@H](O)[SiH3] -> C/C=C/C=C/O.O=C[SiH3] | 1.51 | +1.08
C/C=C/[C@@H](C=O)[C@H](O)[SiH3] -> CC/C=C\C=O.O=C[SiH3] | 1.99 | +0.89
C/C=C/[C@@H](C=O)[C@H](O)[SiH3] -> C/C=C/[C@H]1[C@H](O)O[C@@H]1[SiH3] | 2.33 | +0.48
C/C=C/[C@@H](C=O)[C@H](O)[SiH3] -> CC/C=C/C=O.OC=[SiH2] | 2.75 | +1.76
C/C=C/[C@@H](C=O)[C@H](O)[SiH3] -> C/C=C/C(C=O)C=[SiH2].O | 3.08 | +1.24
C/C=C/[C@@H](C=O)[C@H](O)[SiH3] -> CC[C@@H]1O[C@H]([SiH3])[C@@H]1C=O | 3.21 | +0.39
CC/C=N/C=N.CN/C=N/CCl -> CCCN(C=N)N(/C=N\C)CCl | 2.59 | +0.40
CCN(C)C(=O)[SiH2]SC -> C/N=C(/O)[SiH2]SC.C=C | 2.76 | +1.50
CCN(C)C(=O)[SiH2]SC -> CCNC.CS[SiH]=C=O | 2.84 | +1.94
CCN(C)C(=O)[SiH2]SC -> C=S.CCN(C)C(=O)[SiH3] | 3.22 | +2.21
CCN(C)C(=O)[SiH2]SC -> C=NCC.CS[SiH3].[C-]#[O+] | 3.29 | +1.77
CCN(C)C(=O)[SiH2]SC -> C=C.CNC(=O)[SiH2]SC | 3.93 | +0.89